Computed reactions and their energies (gas phase, electronic energies; ±0.6 kcal/mol)

Start: CN=C=NC1OCC[SiH2]1

| product | reaction energy (kcal/mol) |
|---|---|
| C/N=C\N=C/[SiH2]CC=O | 2.1 |
| C=C[SiH2]C(O)N=C=NC | 8.8 |